Easiest reactions found, calculated (gas phase, electronic energies; reactants and products apart; closed-shell steps only; from a machine-learned potential)

C[SiH](N)OC(=C=O)CCBr
* C[Si@@]1(N)O[C@]1(C=O)CCBr, barrier 108 ± 3 kJ/mol; ΔE -15 ± 3 kJ/mol
* C[SiH]1NC(O)=C(CCBr)O1, barrier 148 ± 3 kJ/mol; ΔE -51 ± 3 kJ/mol
* C[Si@@H]1NC(=O)[C@@H](CCBr)O1, barrier 213 ± 3 kJ/mol; ΔE -171 ± 3 kJ/mol
* Br.C=CC(=C=O)O[SiH](C)N, barrier 244 ± 3 kJ/mol; ΔE 71 ± 3 kJ/mol  (loss of hydrogen bromide)


CC1N=C=NC(=S)N1
* C/C=[NH+]/C([S-])=N\C#N, barrier 17 ± 2 kJ/mol; ΔE -46 ± 2 kJ/mol  (ring opening)
* C/C=N/C#N.N=C=S, barrier 89 ± 2 kJ/mol; ΔE -69 ± 2 kJ/mol  (retro-[4+2] cycloaddition)
* C/C=N\C(S)=N/C#N, barrier 157 ± 2 kJ/mol; ΔE -96 ± 2 kJ/mol


C[C@@H]1OC[C@H](CF)N1C
* C=CN(C)C(CO)CF, barrier 246 ± 3 kJ/mol; ΔE 52 ± 3 kJ/mol
* C=C1COC(C)N1C.F, barrier 280 ± 3 kJ/mol; ΔE 28 ± 3 kJ/mol  (loss of hydrogen fluoride)
* CC1OCC([CH-]F)[NH+]1C, barrier 288 ± 3 kJ/mol; ΔE 270 ± 3 kJ/mol  ([1,3] hydrogen shift)
* C=COCC(CF)NC, barrier 305 ± 3 kJ/mol; ΔE 80 ± 3 kJ/mol
* C=C(CF)N(C)C(C)O, barrier 370 ± 3 kJ/mol; ΔE 35 ± 3 kJ/mol
* C[C@@H]1OCC[C@@H](F)N1C, barrier 480 ± 3 kJ/mol; ΔE -42 ± 3 kJ/mol


CC1(C)CC(N)=N1
* C=C(N)N=C(C)C, barrier 155 ± 2 kJ/mol; ΔE 8 ± 2 kJ/mol  (ring opening)
* C=C(C)CC(=N)N, barrier 333 ± 2 kJ/mol; ΔE -25 ± 2 kJ/mol
* CC(C)(C)N=C=N, barrier 375 ± 2 kJ/mol; ΔE -16 ± 2 kJ/mol
* CC1(C)C=C(N)N1, barrier 378 ± 2 kJ/mol; ΔE 62 ± 2 kJ/mol


CC#CC(=N)NS
* CC#C/C(N)=N\S, barrier 178 ± 2 kJ/mol; ΔE -17 ± 2 kJ/mol  ([1,3] hydrogen shift)
* C=C=C=C(N)NS, barrier 216 ± 2 kJ/mol; ΔE 69 ± 2 kJ/mol  ([1,5] hydrogen shift)
* Cc1cc(=N)[nH]s1, barrier 224 ± 9 kJ/mol; ΔE -151 ± 2 kJ/mol
* C=C=C=C(N)[NH2+][S-], barrier 288 ± 2 kJ/mol; ΔE 131 ± 2 kJ/mol


O/C(F)=C/P.O=C1CC(S)C1
* O=C(F)[C@@H](P)[C@]1(O)C[C@H](S)C1, barrier 40 ± 3 kJ/mol; ΔE -149 ± 3 kJ/mol  (addition)
* F.O=C1CC(S)C1.O=C=CP, barrier 117 ± 3 kJ/mol; ΔE 17 ± 3 kJ/mol  (loss of hydrogen fluoride)
* O=C(F)CP.O=C1CC(S)C1, barrier 124 ± 3 kJ/mol; ΔE -98 ± 3 kJ/mol  (hydrogen shift, carried by another molecule)


CCC(O)(NO)C(C)(C)C
* CCC(=O)C(C)(C)C.NO, barrier 168 ± 3 kJ/mol; ΔE 37 ± 3 kJ/mol
* CCC(=O)NC(C)(C)C.O, barrier 249 ± 3 kJ/mol; ΔE -195 ± 3 kJ/mol  (loss of water)
* CC.CC(C)(C)C(=O)NO, barrier 339 ± 3 kJ/mol; ΔE -4 ± 3 kJ/mol  (loss of ethane)
* CC(C)C.CCC(=O)NO, barrier 343 ± 3 kJ/mol; ΔE -5 ± 3 kJ/mol


NC1C=C=C(S)CC1
* NC1C=CC(=S)CC1, barrier 102 ± 2 kJ/mol; ΔE -193 ± 2 kJ/mol  ([1,3] hydrogen shift)
* N.SC1=C=CC=CC1, barrier 280 ± 3 kJ/mol; ΔE 60 ± 2 kJ/mol  (loss of ammonia)
* NC1=CC#CCC1.S, barrier 290 ± 2 kJ/mol; ΔE 130 ± 2 kJ/mol  (loss of hydrogen sulfide)